Reactions found by calculation (electronic energies, gas phase; relative to separate molecules; machine-learned potential)

reactant: N=C[CH:1]=[O:2].[SiH4:3]
product: N=C[CH2:1][O:2][SiH3:3]
bonds: broken Si3–H4; formed C1–H4, O2–Si3
reaction energy: -42 ± 1 kcal/mol
barrier: 35 ± 1 kcal/mol

reactant: C(C=[O:2])=[NH:1].[SiH4:3]
product: C(=C/[O:2][SiH3:3])/[NH2:1]
bonds: broken Si3–H4; formed N1–H4, O2–Si3
reaction energy: -43 ± 1 kcal/mol
barrier: 37 ± 2 kcal/mol

reactant: O=CC=[NH:1].[SiH4:2]
product: [O-]/C=C/[NH2+:1][SiH3:2]
bonds: broken Si2–H3; formed N1–Si2, N1–H3
reaction energy: 7 ± 1 kcal/mol
barrier: 40 ± 1 kcal/mol

reactant: C(C=[O:2])=[NH:1].[SiH4:3]
product: C(=C/[OH:2])/[NH:1][SiH3:3]
bonds: broken Si3–H4; formed N1–Si3, O2–H4
reaction energy: -34 ± 1 kcal/mol
barrier: 43 ± 1 kcal/mol

reactant: O=C[CH:1]=[NH:2].[SiH4:3]
product: O=C[CH2:1][NH:2][SiH3:3]
bonds: broken Si3–H4; formed C1–H4, N2–Si3
reaction energy: -39 ± 1 kcal/mol
barrier: 48 ± 1 kcal/mol